Lowest calculated barriers found (gas phase, electronic energies; products apart; ±0.4 kcal/mol)

{"reactant": "C#C/C(C)=C(/O)OC=C", "reactions_kcal_mol": [{"product": "C#CC(C)=C=O.CC=O", "barrier": 31.9, "reaction_energy": 4.2, "type": "loss of acetaldehyde"}, {"product": "C#CC(C)=C=O.C=CO", "barrier": 46.2, "reaction_energy": 13.5}, {"product": "C#C.C#CC(C)C(=O)O", "barrier": 51.7, "reaction_energy": 9.3, "type": "loss of acetylene"}]}